Isomers, calculated energies in kcal/mol (electronic energies, gas phase; best shapes found; from a machine-learned potential)

CC(=O)C1CCCC1=O  0.0
C=CCC(=O)/C=C(/C)O  15.9 ± 0.4
C=CC/C(O)=C/C(C)=O  16.0 ± 0.4
CC1=C[C@]2(O)C[C@@H]2CO1  37.5 ± 0.4

CS/C(O)=C/C(=O)CC(C)=O  0.0
CSC(=O)/C=C(\O)CC1CO1  22.3 ± 0.8
CS/C(O)=C/C(=O)CC1CO1  28.6 ± 0.8

C/C=C1/OCC(N)=C1N  0.0
C/C=C1\C(=N)[C@H](N)[C@@H]1O  15.3 ± 0.6
CC=C=C(N)C(N)C=O  18.5 ± 0.6
CC=C=C1N[C@H](O)[C@@H]1N  32.1 ± 0.6
CC(C#CN)O/C=C\N  39.7 ± 0.6
CC=C=C([NH3+])/C(N)=C/[O-]  57.0 ± 0.6

C[C@H](C=O)[C@H](O)C=O  0.0
COCC(=O)/C=C\O  5.4 ± 0.3
COC/C(O)=C/C=O  6.1 ± 0.3
CO/C=C(O)\C=C/O  22.6 ± 0.3

C=C1CCC=C1C(F)F  0.0
CC1=C(F)C(F)C=CC1  1.3 ± 0.6
C=C1CC=CC1(F)CF  9.4 ± 0.6
C=C1CC[C@H]2[C@H](F)[C@@]12F  23.9 ± 0.6
C[C@]12CC[C@@H]3[C@@]1(F)[C@@]32F  51.9 ± 0.6
FC1=C2CC[C@H]1[C@H](F)C2  70.0 ± 2.1

NC(=O)C1C=CC=C1  0.0
NC(=O)/C=C1\C=CC1  24.7 ± 0.6
NC(=O)[C@@H]1[C@H]2C=C[C@H]21  45.4 ± 0.6
N=C(O)[C@@H]1[C@H]2C=C[C@H]21  57.0 ± 0.6
N/C(O)=C/C1=CC=C1  76.4 ± 0.6